Easiest reactions found, calculated (gas phase, no zero-point energy; relative to separate molecules; ±0.7 kcal/mol)

reaction, reaction energy, barrier (kcal/mol)
CC(=O)O.OCCC1CS1>>CC(O)(O)OCCC1CS1  2  41